Lowest calculated barriers found (gas phase, no zero-point energy; products apart; closed-shell steps only; machine-learned potential)

**CC=C=CC1=CC1**
  CC#CC=C1CC1   barrier 46 ± 1 kcal/mol, reaction energy -15 ± 1 kcal/mol
  C=CC1=CC12CC2   barrier 54 ± 1 kcal/mol, reaction energy 4 ± 1 kcal/mol
  C/C=C/C=C1C=C1   barrier 56 ± 1 kcal/mol, reaction energy -8 ± 1 kcal/mol
  CC1=CC=C2CC12   barrier 65 ± 1 kcal/mol, reaction energy -23 ± 1 kcal/mol
  C=CC#C/C=C\C   barrier 66 ± 1 kcal/mol, reaction energy -34 ± 1 kcal/mol
  C=C/C=C\C1=CC1   barrier 71 ± 1 kcal/mol, reaction energy -14 ± 1 kcal/mol
  C#C/C=C1/CC1C   barrier 82 ± 1 kcal/mol, reaction energy -12 ± 1 kcal/mol

**C=C1CN1C(=O)CO**
  O=C(CO)N=C1CC1   barrier 38 ± 2 kcal/mol, reaction energy -3 ± 1 kcal/mol
  C=C1COC(CO)=N1   barrier 39 ± 2 kcal/mol, reaction energy -28 ± 1 kcal/mol
  C=C1CN=C(CO)O1   barrier 53 ± 1 kcal/mol, reaction energy -27 ± 1 kcal/mol
  CC1=[N+](/C([O-])=C/O)C1   barrier 53 ± 1 kcal/mol, reaction energy 41 ± 2 kcal/mol
  C=C=C/N=C(\O)CO   barrier 54 ± 1 kcal/mol, reaction energy -2 ± 1 kcal/mol
  CC12CN1C(=O)CO2   barrier 56 ± 1 kcal/mol, reaction energy -18 ± 1 kcal/mol

**CCC1=C(C(C)O)C1**
  CC=C=C(CC)CO   barrier 65 ± 2 kcal/mol, reaction energy -16 ± 1 kcal/mol
  C=CC1=C(CC)C1.O   barrier 72 ± 1 kcal/mol, reaction energy 11 ± 1 kcal/mol
  C/C=C1C=C/1CC.O   barrier 79 ± 1 kcal/mol, reaction energy 17 ± 1 kcal/mol
  C.CCC1=CC/1=C/O   barrier 80 ± 2 kcal/mol, reaction energy 29 ± 1 kcal/mol
  C.CCC1=C(C=O)C1   barrier 92 ± 1 kcal/mol, reaction energy 11 ± 1 kcal/mol

**C=CC1(O)CC1=O**
  C=CC(=O)C(=C)O   barrier 5 ± 1 kcal/mol, reaction energy -35 ± 1 kcal/mol

**C#CO/N=C(\C)CC**
  CC/C(C)=N/C=C=O   barrier 22 ± 2 kcal/mol, reaction energy -61 ± 1 kcal/mol

**C=C1OCONC1(C)SPC**
  CC1=C(C)OCON1.CP=S   barrier 22 ± 1 kcal/mol, reaction energy 11 ± 1 kcal/mol
  C=C1OCOC1(C)NSPC   barrier 51 ± 1 kcal/mol, reaction energy -27 ± 1 kcal/mol
  C=C(OCO[PH](C)=S)C(C)=N   barrier 66 ± 2 kcal/mol, reaction energy -55 ± 1 kcal/mol
  CPS[C@]1(C)N2OCO[C@@]21C   barrier 84 ± 1 kcal/mol, reaction energy 12 ± 1 kcal/mol